Hydrogen transfer between molecules, calculated reaction energy and barrier (gas phase, electronic energies; relative to separate molecules; products in contact; closed-shell steps only; from a machine-learned potential)

(reaction energy, barrier; kcal/mol)
C=NC(F)Cl.O=Cc1ccco1 → C=[N+]=C(F)Cl.[O-]/C=C1/C=CCO1: +46 ± 2, 55 ± 2
O=NC1=COC1.OC(Br)C(=S)Br → O/C(Br)=C(\[S-])Br.O=[NH+]C1=COC1: +4 ± 1, 24 ± 1
C#CC(=S)N=C.CB1SC1C=O → C=C=C([S-])N=C.CB1[S+]=C1C=O: +32 ± 2, 40 ± 2
C=CNN.SC#CCOCl → C/C=[NH+]\N.[S-]C#CCOCl: -11 ± 1, 2 ± 1
C#CC(C)=N.[CH2-][S+](C)C → C#CC(=C)[NH-].C[S+](C)C: +4 ± 1, 20 ± 1
CN(C)/N=C/N.N=C(S)Cl → CN(C)NC=[NH2+].N=C([S-])Cl: -16 ± 1, -9 ± 1